Calculated relative energies of isomers, eV (electronic energies, gas phase; best shapes found; machine-learned potential)

isomer,energy
C=C/C(=N/P)OCC,0.00
C=C/C(=[NH+]\[PH-])OCC,0.81 ± 0.03
C=C=C(NP)OCC,0.90 ± 0.02

isomer,energy
CCC/C=C1\CCOC1,0.00
C=C(/C=C/CC)COC,0.65 ± 0.02
C=C(COC)C1CCC1,1.01 ± 0.02
COC/C(C)=C\C1CC1,1.09 ± 0.02
CCC1C=C(COC)C1,1.09 ± 0.02

isomer,energy
C[C@H]1N[C@@H](C[SiH3])N[C@]1(C)CN,0.00
C[C@@H](/N=C/C[SiH3])[C@](C)(N)CN,0.33 ± 0.03
C/C=N/[C@@H](C[SiH3])N[C@H](C)CN,0.52 ± 0.03
C[SiH2][NH+]1[CH-]NC(C)(CN)C1C,1.86 ± 0.03

isomer,energy
CCC1(C)CCCCN1,0.00
CCC1CCCCNC1,0.37 ± 0.03
CCCC/N=C(/C)CC,0.52 ± 0.03
C=CCCC(C)(N)CC,0.65 ± 0.03
C=NC(C)(CC)CCC,0.71 ± 0.03
C=C(CC)CCCCN,0.74 ± 0.03

isomer,energy
CCC[Si](C)(F)NC,0.00
CC[Si](C)(F)CNC,1.09 ± 0.02
CC[Si](C)(CF)NC,2.45 ± 0.02

isomer,energy
COCC[C@@H](C=O)[C@@H](C)O,0.00
COCC[C@H]1COC[C@H]1O,0.09 ± 0.02
COCCC(C=O)COC,0.53 ± 0.02

isomer,energy
C=NC(N)=O,0.00
NCN=C=O,0.05 ± 0.02
N/C=N/C=O,0.13 ± 0.02
N#COCN,0.93 ± 0.02

isomer,energy
COC(CS)OC=O,0.00
CO[C@@H](O)[C@@H](S)C=O,0.29 ± 0.02
CO[C@H]1O[C@H](O)[C@@H]1S,0.83 ± 0.02

isomer,energy
CC(C)C(N)C(N)=P,0.00
CC(C)C(N)C(=N)P,0.21 ± 0.02
CC(C)/C(N)=C(\N)P,0.31 ± 0.02
CC(C)[C@H](N)[C@@H]1NP1,0.38 ± 0.02
CC(C)C(N)PC=N,0.40 ± 0.02

isomer,energy
[N-]=[N+]=N/C=C\O,0.00
OC1C=NN=N1,0.02 ± 0.02
O[C@H]1[C@H]2N=NN12,1.90 ± 0.02